Calculated reactions and barriers (electronic energies, gas phase; products apart; from a machine-learned potential, ±2 kJ/mol)

O=[C:3]([N:2](O)C(O)=[O:1])[NH2:4] → O=[C:3]=[NH:4].OC([OH:1])=[N:2]O (loss of isocyanic acid): broken N2–C3, N4–H5; formed O1–H5; barrier 145 kJ/mol   ΔE 131 kJ/mol

NC(=O)[N:3](O)[C:2](=O)[OH:1] → NC(=O)[NH:3]O.O=[C:2]=[O:1] (loss of carbon dioxide): broken O1–H4, C2–N3; formed N3–H4; barrier 198 kJ/mol   ΔE -10 kJ/mol

NC([N:2](O)[C:1](=O)O)=[O:3] → N/C(=[N:2]\O)[O:3][C:1](=O)O ([1,3] shift of a group): broken C1–N2; formed C1–O3; barrier 215 kJ/mol   ΔE 77 kJ/mol

O=C(O)N(O)C([NH2:1])=[O:2] → O=C(O)N(O)C(=[NH:1])[OH:2] ([1,3] hydrogen shift): broken N1–H3; formed O2–H3; barrier 223 kJ/mol   ΔE 94 kJ/mol

NC(=O)N([C:1](O)=[O:2])[OH:3] → NC(=O)N1[C:1](O)([OH:2])[O:3]1 (rearrangement): broken O3–H4; formed C1–O3, O2–H4; barrier 231 kJ/mol   ΔE 130 kJ/mol